Loss of carbon monoxide, calculated (electronic energies, gas phase; closed-shell steps only; from a machine-learned potential)

(barrier; kcal/mol)
NC(=O)C(=O)Cl | NC(=O)Cl.[C-]#[O+] | 45.3 ± 0.4
CCSC(=O)C(C)(C)C#N | CCSC(C)(C)C#N.[C-]#[O+] | 79.1 ± 2.1
O=C(Br)SC#CBr | BrC#CSBr.[C-]#[O+] | 53.4 ± 2.1
CC(C(O)=C=O)N(C)CO | CC(C=O)N(C)CO.[C-]#[O+] | 61.0 ± 0.7
CC1=NCCC(C=O)=N1 | CC1=NCC[C]N1.[C-]#[O+] | 61.6 ± 0.6